Calculated reaction path (gas phase, electronic energies; ±0.6 kcal/mol)

CC1C=C(F)C1(N)N → C/C=C/C(F)=C(N)N (ring opening)

Reactant (Å):
C -1.49 0.01 1.27
C -0.22 -0.59 0.69
C -0.40 -1.58 -0.46
C 0.29 -0.81 -1.30
F 0.61 -0.92 -2.58
C 0.62 0.30 -0.32
N 0.10 1.63 -0.52
N 2.04 0.45 -0.10
H -2.00 -0.72 1.89
H -1.26 0.89 1.87
H -2.18 0.31 0.48
H 0.42 -0.96 1.49
H -0.90 -2.53 -0.54
H 0.61 2.08 -1.27
H -0.88 1.60 -0.78
H 2.47 -0.44 0.08
H 2.19 1.06 0.69

Transition state (Å), 30 kcal/mol above it:
C -1.79 -0.20 1.40
C -0.58 -0.76 0.72
C -0.59 -1.34 -0.59
C 0.50 -0.80 -1.18
F 1.28 -1.34 -2.14
C 0.93 0.36 -0.45
N 0.22 1.60 -0.37
N 2.29 0.60 -0.34
H -2.05 -0.77 2.30
H -1.59 0.83 1.73
H -2.65 -0.17 0.74
H 0.26 -1.00 1.35
H -1.35 -1.98 -1.03
H 0.51 2.20 -1.14
H -0.78 1.44 -0.44
H 2.88 -0.21 -0.29
H 2.53 1.33 0.30

Product (Å), at -12 kcal/mol:
C -2.60 -0.72 1.27
C -1.18 -0.45 0.89
C -0.61 -0.89 -0.24
C 0.74 -0.61 -0.69
F 1.31 -1.64 -1.39
C 1.47 0.52 -0.60
N 1.08 1.66 0.10
N 2.70 0.67 -1.24
H -2.65 -1.23 2.22
H -3.16 0.21 1.37
H -3.09 -1.33 0.51
H -0.57 0.11 1.61
H -1.19 -1.52 -0.91
H 1.27 2.49 -0.44
H 0.10 1.64 0.37
H 3.02 -0.20 -1.64
H 3.39 1.06 -0.63

Bond lengths, start to saddle to product (Å; atoms in order): C2-C6 1.59, 2.22, 3.18